Calculated reactions, lowest barriers found (gas phase, no zero-point energy; reactants and products apart; closed-shell steps only)

reaction, barrier, reaction energy (kJ/mol)
CN1CCNC1(C)N >> CC1=NCCN1C.N  203 ± 2  6 ± 2
CN1CCNC1(C)N >> CC(=N)N(C)CCN  211 ± 2  6 ± 2
CN1CCNC1(C)N >> CNCCNC(C)=N  215 ± 2  -1 ± 2
CN1CCNC1(C)N >> CNCC/N=C(/C)N  247 ± 2  10 ± 2
CN1CCNC1(C)N >> C=C(N)NCCNC  274 ± 2  42 ± 2
CN1CCNC1(C)N >> C.CN1CCN=C1N  298 ± 2  1 ± 2
OC#CCPO.ONCCCCl >> O/C=C(\CPO)ONCCCCl  215 ± 4  -155 ± 4
OC#CCPO.ONCCCCl >> O[C][C@@H](CPO)[C@@H](CCCl)NO  216 ± 9  5 ± 4
CC(N)C(=C=O)/C=N/P >> CC=N.OC#C/C=N/P  211 ± 3  232 ± 3
CC(N)C(=C=O)/C=N/P >> C=CN.O=C=C=CNP  214 ± 3  125 ± 3
CC(N)C(=C=O)/C=N/P >> CC=N.O=C=C/C=N/P  253 ± 3  84 ± 3
CC(N)C(=C=O)/C=N/P >> C[C@@H]1N[C@@H](NP)C1=C=O  273 ± 3  63 ± 3
CC(N)C(=C=O)/C=N/P >> CC1NC(O)=C1/C=N/P  283 ± 3  32 ± 3
CC(N)C(=C=O)/C=N/P >> C.N=CC(=C=O)/C=N/P  352 ± 9  60 ± 3
O=Cc1cccs1.Sn1nn[nH][nH][nH]1 >> OC(c1cccs1)n1[nH]nnn(S)[nH]1  104 ± 4  -94 ± 4
O=Cc1cccs1.Sn1nn[nH][nH][nH]1 >> OC(Sn1nn[nH][nH][nH]1)c1cccs1  127 ± 4  -66 ± 4
CN1NCC(=C=O)OC1=O >> CN1NCC(=O)C1=O.[C-]#[O+]  189 ± 3  -70 ± 3
CN1NCC(=C=O)OC1=O >> C=NC(=O)OC(=C=O)CN  329 ± 3  -26 ± 3
CN(O)C(=N)CS >> CN(O)C(=[NH2+])C[S-]  154 ± 2  26 ± 2
CN(O)C(=N)CS >> C=NC(=N)CS.O  260 ± 2  -77 ± 2
CN(O)C(=N)CS >> CN1C(=N)C1S.O  317 ± 9  29 ± 2
CC(C)(N)OC(C)(C)O >> CC(C)(N)O.CC(C)=O  184 ± 3  26 ± 3
CC(C)(N)OC(C)(C)O >> CC(C)(O)O.CC(C)=N  192 ± 3  41 ± 3
CC(C)(N)OC(C)(C)O >> C=C(C)N.CC(C)(O)O  208 ± 3  57 ± 3
CC(C)(N)OC(C)(C)O >> C=C(C)OC(C)(C)O.N  325 ± 3  75 ± 3
CC(C)(N)OC(C)(C)O >> C=C(C)OC(C)(C)N.O  333 ± 3  75 ± 3
CC(C)(N)OC(C)(C)O >> C.CC(=O)OC(C)(C)N  387 ± 3  -34 ± 3
C=C([SiH3])C=S >> C=C=CS[SiH3]  159 ± 2  17 ± 1
C=C([SiH3])C=S >> [SiH3][C@@]12C[C@@H]1S2  220 ± 1  91 ± 1
C=C([SiH3])C=S >> C=C1CS[SiH2]1  263 ± 2  -83 ± 1
C=C([SiH3])C=S >> CC1=CS[SiH2]1  293 ± 8  -97 ± 1
C=C([SiH3])C=S >> [SiH2]=C1CC1S  301 ± 1  154 ± 1
CC(C)(O)C/C=C\N >> CC(C)(O)CCC=N  181 ± 2  -1 ± 2
CC(C)(O)C/C=C\N >> C=CC=N.CC(C)O  294 ± 9  108 ± 2
CC(C)(O)C/C=C\N >> CC(C)=C/C=C\N.O  298 ± 2  54 ± 2
CC(C)(O)C/C=C\N >> C=C(C)C/C=C\N.O  300 ± 2  74 ± 2
CC(C)(O)C/C=C\N >> CC1(C)CC(CN)O1  338 ± 2  47 ± 2
CC(C)(O)C/C=C\N >> C.CC(=O)C/C=C\N  357 ± 2  34 ± 2
C=NC1(N)C=C1.CCCC1=NC1=N >> C=N[C@@]1(N)[C@H]2NC3=C(CCC)N3[C@H]21  134 ± 4  -6 ± 4
C/C(=[NH+]\[BH2-]O)C(N)=O >> C/C(=[NH+]\[BH2-]O)C(=N)O  201 ± 2  48 ± 2
C/C(=[NH+]\[BH2-]O)C(N)=O >> C/C=[NH+]\[BH2-]O.N=C=O  366 ± 2  74 ± 2
OC1CNC/C1=N/CCl >> Cl/C=N\C1=CCNC1.O  289 ± 3  42 ± 3
OC1CNC/C1=N/CCl >> Cl/C=N/C1=CCNC1.O  300 ± 3  46 ± 3
OC1CNC/C1=N/CCl >> OC1CNC=C1NCCl  327 ± 3  -14 ± 3
OC1CNC/C1=N/CCl >> CNC/C(C=O)=N/CCl  383 ± 3  55 ± 3
OC1CNC/C1=N/CCl >> O[C@@H]1CN2C[C@@]12NCCl  387 ± 3  108 ± 3